Loss of ketene, calculated reaction energy and barrier (electronic energies, gas phase; products apart; closed-shell steps only)

(reaction energy, barrier; kcal/mol)
C=COC1N=CCCN1 | C1=NCCCN1.C=C=O | 1.9 ± 0.6 | 41.8 ± 0.7
C=C[C@@H](C(=C)O)[C@H](C)CC | C/C=C/C(C)CC.C=C=O | 14.3 ± 0.4 | 44.3 ± 0.4
C#CO[C@@H]1C[C@@H]1CO | C=C=O.OCC1C=C1 | 7.8 ± 0.3 | 46.0 ± 0.3
C#COC(=O)C(C)F | C=C=O.CC(F)=C=O | 10.4 ± 0.6 | 52.3 ± 0.6
C=C(O)C(=S)C(=O)C(C)C | C=C=O.CC(C)C(O)=C=S | 41.9 ± 0.7 | 55.4 ± 0.7
C=C(O)C(F)NC | C=C=O.CNCF | 18.2 ± 0.5 | 102.2 ± 0.5